Calculated relative energies of isomers, kcal/mol (gas phase, no zero-point energy; best shapes found; ±0.6 kcal/mol)

NC(=O)C(=S)C=C=O  0.0
NC(=O)C(S)=C=C=O  22.3
N=C(O)C(S)=C=C=O  37.9